Partners for CC/C=C\C#N: lowest calculated barriers found (gas phase, electronic energies; relative to separate molecules; ±0.6 kcal/mol)

- pyrrole → CC[C@H]1[C@@H](C#N)[C@@H]2C=C[C@H]1N2 (barrier 24.5 kcal/mol, reaction energy -2.2 kcal/mol)
- methyl vinyl ether → CC[C@H]1C=C=N[C@@H](OC)C1 (barrier 33.6 kcal/mol, reaction energy 15.1 kcal/mol)
- isoprene → C=CC(=C)CC(C#N)CCC (barrier 35.7 kcal/mol, reaction energy -21.1 kcal/mol)
- hydrogen fluoride → CCC(F)CC#N (barrier 45.4 kcal/mol, reaction energy -13.1 kcal/mol)
- hydrogen cyanide → CCC1C=C=NC=N1 (barrier 46.7 kcal/mol, reaction energy 32.8 kcal/mol)
- water → CCC(O)CC#N (barrier 50.1 kcal/mol, reaction energy -12.6 kcal/mol)